[1,3] hydrogen shift, calculated reaction energy and barrier (electronic energies, gas phase; closed-shell steps only; ±0.6 kcal/mol)

reaction energy, barrier in kcal/mol
CC(=O)N[C@H](O)[C@@H](C)O>>C/C(O)=N\[C@H](O)[C@@H](C)O  +14  50
[BH3-]/[O+]=C(/Cl)CC1CCC1>>BOC(Cl)CC1CCC1  -36  15
S=C1O[C@H]2CC(Cl)=C(Cl)[C@@H]1C2>>SC1=C2CC(CC(Cl)=C2Cl)O1  +46  70
C=C1[C@H]2[C@@H](N=O)[C@]12C>>C=C1[C@H]2/C(=N/O)[C@]12C  -8  67
C[C@H](C=O)C[C@@H](Br)C(=O)Cl>>CC(C=O)C/C(Br)=C(/O)Cl  +16  82
CC1=CC(=O)C(N)CC1>>CC1=C=C(O)C(N)CC1  +52  73
C=CNC(=O)C(=O)SC>>C/C=N/C(=O)C(=O)SC  +11  78
O=C([O-])CC(=O)C1CCC1>>O=C(/C=C(\[O-])O)C1CCC1  +3  42
O=C([O-])CC(=O)C1CC1>>O=C(/C=C(/[O-])O)C1CC1  -3  39
C=C(N)C1=CCCC1>>CC(=N)C1=CCCC1  -4  64
C=C(O)/C=N\CO>>CC(=O)/C=N\CO  -9  60
C/C=C(\O)N(C=C=S)CC>>CCC(=O)N(C=C=S)CC  -26  47
N#CC(=O)CC(=O)[O-]>>N#CC(=O)/C=C(/[O-])O  -15  36